Calculated start, saddle point and product (electronic energies, gas phase; ±3 kJ/mol)

C=NS[C@@](C)(NC)[C@H](F)S → C/N=C(\C)C(F)S.C=NS

21
reactant, positions in Å
C -1.752 1.132 -2.777
N -1.071 0.950 -1.712
S -0.263 -0.532 -1.563
C 0.534 -0.325 0.116
C 1.026 1.099 0.284
N -0.305 -0.742 1.214
C -1.499 0.061 1.449
C 1.717 -1.299 0.036
F 1.194 -2.566 -0.228
S 2.749 -1.343 1.498
H -1.836 0.402 -3.581
H -2.275 2.075 -2.878
H 1.436 1.217 1.284
H 1.805 1.313 -0.448
H 0.218 1.807 0.128
H -0.574 -1.705 1.056
H -2.069 -0.405 2.249
H -1.217 1.059 1.776
H -2.137 0.154 0.567
H 2.361 -1.041 -0.802
H 1.715 -1.253 2.347

21
transition state, 157 kJ/mol above the reactant
C -1.609 0.916 -2.816
N -1.120 0.301 -1.806
S -0.637 -1.345 -2.001
C 0.662 -0.222 0.607
C 0.938 1.231 0.502
N -0.488 -0.676 0.943
C -1.667 0.137 1.196
C 1.741 -1.226 0.318
F 1.261 -2.490 0.524
S 3.201 -0.932 1.341
H -1.729 0.441 -3.790
H -1.920 1.950 -2.691
H 0.893 1.702 1.485
H 1.928 1.397 0.089
H 0.181 1.659 -0.153
H -0.633 -1.662 0.733
H -2.410 -0.485 1.680
H -1.404 0.971 1.841
H -2.019 0.494 0.228
H 2.037 -1.119 -0.725
H 2.551 -0.988 2.511

21
product, 62 kJ/mol relative to the reactant
C -0.703 0.140 -3.227
N -0.552 -0.389 -2.075
S -1.371 -1.852 -1.790
C 0.465 0.046 0.758
C 0.455 1.540 0.600
N -0.470 -0.666 1.239
C -1.681 0.015 1.670
C 1.721 -0.653 0.302
F 1.518 -1.997 0.145
S 3.075 -0.335 1.455
H -1.313 -0.287 -4.022
H -0.188 1.075 -3.419
H 0.378 2.031 1.571
H 1.362 1.891 0.116
H -0.405 1.836 0.001
H -0.931 -1.976 -0.527
H -2.289 -0.678 2.244
H -1.473 0.893 2.286
H -2.259 0.338 0.801
H 2.044 -0.246 -0.657
H 2.374 -0.669 2.545

Bond lengths, start to saddle to product (Å; atoms in order): S3–C4 1.87, 3.12, 3.67; N6–H16 1.01, 1.02, 2.25; S3–H16 2.89, 2.75, 1.34